Lowest calculated barriers found (gas phase, no zero-point energy; relative to separate molecules; closed-shell steps only)

product, barrier, reaction energy (kJ/mol)

Reactions of N/C(=C\P)CF.PC1=CCC1
N[C@@](C=P)(CF)[C@H]1CC[C@@H]1P	113 ± 3	-89 ± 3  (addition)
NC(C=P)(CF)C1(P)CCC1	118 ± 3	-78 ± 3  (addition)
N/C(=C\F)[C@@H](P)[C@@H]1CC[C@H]1P	132 ± 3	-95 ± 3  (addition)
N[C@@H](CF)[C@@H](P)[C@@H]1CCC1=P	145 ± 3	-78 ± 3  (addition)
N=C(CF)C(P)C1(P)CCC1	152 ± 3	-100 ± 3  (addition)
FC/C(=C/P)NC1(P)CCC1	273 ± 3	-71 ± 3  (addition)

* * *

Reactions of C=C(S)C1CC1.N/C=C(\O)PCl
N[C@@H](CC(=S)C1CC1)[C@@H](O)PCl	96 ± 4	-79 ± 4  (addition)
C=C(SPC(O)(Cl)CN)C1CC1	138 ± 4	-61 ± 4
CC(S)(C1CC1)P(Cl)/C(O)=C/N	156 ± 4	-126 ± 4  (addition)
C[C@@](S)(C1CC1)[C@@](O)(C=N)PCl	194 ± 4	-61 ± 4  (addition)
N[C@@H]1C[C@](S)(C2CC2)[C@@]1(O)PCl	254 ± 9	-56 ± 4  ([2+2] cycloaddition)

* * *

Reactions of C=C(S)C#CCl.C[C@@]1(N)N[C@@H]1F
CC(S)=C=C(Cl)[C@]1(F)N[C@@]1(C)N	250 ± 4	-146 ± 4  (addition)